Computed reactions and their energies (gas phase, no zero-point energy; reactants and products apart; from a machine-learned potential, ±0.6 kcal/mol)

Cl.N#CCCN=C=O

| product | reaction energy (kcal/mol) | kind |
|---|---|---|
| N#CCCNC(=O)Cl | -16.5 | addition |
| N#CCC/N=C(/O)Cl | 1.6 | addition |
| OC1=NCCC(Cl)=N1 | -2.6 |  |

---

Cl.O=C=NCBr

| product | reaction energy (kcal/mol) | kind |
|---|---|---|
| O=C(Cl)NCBr | -16.4 | addition |
| O/C(Cl)=N/CBr | 1.4 | addition |
| ClCBr.N=C=O | 1.1 |  |

---

CC(=O)CCN=C=O.Cl

| product | reaction energy (kcal/mol) | kind |
|---|---|---|
| CC(=O)CCNC(=O)Cl | -17.1 | addition |
| CC(O)(Cl)CCN=C=O | -7.6 | addition |

---

C#N.NC(=O)CN=C=O

| product | reaction energy (kcal/mol) | kind |
|---|---|---|
| N=COC(=N)CN=C=O | 8.4 | addition |
| N=CC(=O)/N=C/C(N)=O | 5.8 | addition |
| C=NC(=O)/N=C/C(N)=O | 6.4 | addition |
| N#C/C(O)=N\CC(N)=O | -3.0 | addition |
| N=CNC(=O)CN=C=O | -9.2 | addition |

---

C#N.O=C=NC[SiH3]

| product | reaction energy (kcal/mol) | kind |
|---|---|---|
| N=CC(=O)/N=C\[SiH3] | 6.6 | addition |
| C=NC(=O)/N=C/[SiH3] | 8.7 | addition |
| C=NC(=O)/N=C\[SiH3] | 8.0 | addition |
| C=N[SiH2]CN=C=O | -22.7 | addition |
| C=NC(=O)N1C[SiH2]1 | 0.0 |  |

---

C#N.O=C=NCC(=O)O

| product | reaction energy (kcal/mol) | kind |
|---|---|---|
| N=COC(=O)CN=C=O | -3.1 | addition |
| N=CO/C(O)=C/N=C=O | 19.0 | addition |
| N=CC(=O)/N=C\C(=O)O | 9.4 | addition |
| N#C/C(O)=N\CC(=O)O | -1.0 | addition |